[1,3] hydrogen shift: 25 computed examples (gas phase, electronic energies; closed-shell steps only)

(barrier, reaction energy; kcal/mol)
C#CCC(C)=O | C#CCC(=C)O | 69.9 ± 0.2 | 10.8 ± 0.2
C#CCC(C)=O | C#C/C=C(\C)O | 62.4 ± 0.2 | 5.2 ± 0.2
C/C(=N/C=S)C(C)(C)Cl | C=C(NC=S)C(C)(C)Cl | 65.8 ± 0.6 | -7.1 ± 0.6
CC1=C=C(S)C=N1 | CC1=CC(=S)C=N1 | 19.5 ± 2.1 | -64.2 ± 2.1
C[C@H](S)/C(N)=N/[C@H](N)S | C[C@H](S)/C(N)=N/[C@H]([NH3+])[S-] | 27.9 ± 0.6 | 13.8 ± 0.7
C=C=C=NC(=O)CCl | C=C=C=N/C(O)=C\Cl | 65.8 ± 0.6 | 13.4 ± 0.6
O=C1CCN(F)C1 | OC1=CCN(F)C1 | 77.7 ± 0.5 | 12.5 ± 0.5
O=C1C[C@H]2CC(=S)[C@H]2O1 | O=C1CC2CC(S)=C2O1 | 78.1 ± 0.6 | 16.7 ± 0.6
O=CC([SiH3])/C=C/CCO | O/C=C([SiH3])/C=C/CCO | 60.5 ± 0.6 | 4.2 ± 0.6
C=C(C(C)=O)C(O)O | C=C(O)C(=C)C(O)O | 70.1 ± 0.4 | 12.5 ± 0.3
O=C1ON2[C@H]1[C@@]2(F)Cl | OC1=C2N(O1)C2(F)Cl | 90.4 ± 0.6 | 52.5 ± 0.6
C#CC(C)=O | C#CC(=C)O | 69.1 ± 0.2 | 9.3 ± 0.2
O=CC(=O)C1COC1 | O=CC(O)=C1COC1 | 73.8 ± 0.3 | 2.2 ± 0.3
CC1(C)ONCC1C=O | CC1(C)ONC/C1=C/O | 73.0 ± 0.6 | 7.6 ± 0.6
CC(C)(C)/[O+]=C(\F)CCl | CC(C)(C)[OH+]/C(F)=C/Cl | 74.3 ± 0.7 | 27.1 ± 0.6
C/C=C(/N=O)C(=S)COC | C/C=C(N=O)\C(S)=C/OC | 53.1 ± 0.7 | -3.4 ± 0.7
CC[SiH]1CC/C(=N\N)CO1 | CC[Si@H]1CC[C@@H](N=N)CO1 | 76.0 ± 0.7 | 5.6 ± 0.7
C/N=C(C)/N=N/CC=S | C/N=C(\C)N/N=C\C=S | 51.9 ± 0.6 | -14.2 ± 0.6
O=C1C[C@H]2CC(=S)[C@H]2O1 | OC1=C[C@H]2CC(=S)[C@H]2O1 | 79.0 ± 0.6 | 21.2 ± 0.6
NC(=C=O)/C=N/SCF | N=C(C=O)/C=N/SCF | 84.0 ± 2.1 | -4.4 ± 0.6
CC/C=C(N)\C(C)=C(\N)F | CCCC(=N)/C(C)=C(/N)F | 60.8 ± 0.7 | -5.5 ± 0.7
CC(=O)/C(CCl)=C(\C)S | C=C(O)/C(CCl)=C(\C)S | 66.0 ± 0.7 | 11.3 ± 0.6
CCC(N)(S)NCN | CCC([NH3+])([S-])NCN | 31.3 ± 0.6 | 12.7 ± 0.6
CC1SC1=C=CS | CC1S/C1=C\C=S | 42.8 ± 0.5 | -19.6 ± 0.5
C#COC(C)=O | C#COC(=C)O | 77.9 ± 0.2 | 25.5 ± 0.2